Isomers by computed energy, kJ/mol (gas phase, no zero-point energy; best shapes found; ±3 kJ/mol)

C=C1CC(C#N)C1=N < C=CCC=C=NC#N < C=C1CC=C=NC1=N < C=C1C=CC2=NC12N
0, 80, 140, 198

---

F[C@H]1[SiH2]SC(Cl)=C=C[C@]12CN2 < F[C@@H]([SiH3])[C@]1(C#CC(=S)Cl)CN1 < C=[NH+]C(=C=C=C([S-])Cl)C(F)[SiH3] < F[C@]1([SiH3])C(=C=C(S)Cl)[C@]12CN2
0, 132, 150, 255

---

C=CSCC1CCOC1 < C=C(CCO)CCC=S < C=CSCC(=C)CCO < C=CSCC1(C)CCO1
0, 18, 32, 49

---

CC#CC1CC(C)(C)S1 < CC1=C=CCC(C)(C)S1 < C=C(C)CC(S)C#CC < C=C=C=CCC(C)(C)S
0, 17, 24, 57

---

C/C=C(\N)CCNC=O < C[C@@H]1C(=N)CCN[C@H]1O < CC1=C(N)CCNC1O < C/C(C=O)=C(\N)CCN
0, 11, 16, 23

---

CC(=O)C(F)(Br)CF < CC(F)(Br)C(=O)CF < C=C(Br)C(O)(F)CF < C[C@@]1(Br)O[C@]1(F)CF
0, 4, 24, 69